[1,3] shift of a group, calculated (electronic energies, gas phase; closed-shell steps only; from a machine-learned potential)

(barrier, reaction energy; kcal/mol)
C=C(Br)C(C)(N)F | C/C(N)=C(/Br)CF | 49 ± 1 | +2 ± 1
C=NN(C=O)CN | C=N/N=C/OCN | 54 ± 1 | +11 ± 1
C=CNOC(=C)F | C=CNCC(=O)F | 17 ± 2 | -61 ± 1
C#C/C(C)=C(\[O-])SC | C#CC(C)(C)C(=O)[S-] | 63 ± 2 | -18 ± 1
COC1(C)C=CCN1C | C=C[C@@H]1N(C)[C@@]1(C)OC | 71 ± 2 | +25 ± 1
C=C(N)C1(OC)OC1=S | C=C(N)C1(OC)SC1=O | 12 ± 1 | -12 ± 1
CC(O)C#COCO | CC(O)C(=C=O)CO | 45 ± 1 | -36 ± 1
CCC(=C=O)CS | C=C(CC)C(=O)S | 40 ± 1 | -13 ± 1
C=C1OC[C@@H](N)[C@H]1C | C[C@H]1C(=O)CC[C@H]1N | 90 ± 2 | -20 ± 1
S=C(Cl)C(Cl)CCl | ClC/C=C(\Cl)SCl | 57 ± 2 | +6 ± 1
NC1=C(N=C=O)CC=N1 | NC1=C=NC(=O)CC=N1 | 101 ± 1 | +45 ± 1
C=C1OCC2CNCN12 | C1CC2=NC(CN1)CO2 | 58 ± 1 | +7 ± 1
C/N=C(\Br)N(SC)C(C)=O | C/N=C(Br)/N=C(\C)OSC | 43 ± 1 | +15 ± 1
COCC(=S)ON | COCC(=O)SN | 40 ± 2 | -39 ± 1
O=C=C(CCl)C(Cl)CO | C=C(C(=O)Cl)C(Cl)CO | 38 ± 1 | -7 ± 1
CC1(N=C=O)CCCC1 | CC1=NC(=O)CCCC1 | 86 ± 1 | +7 ± 1
O=C1C=C(F)N1O | O=C1N=C(F)C1O | 47 ± 1 | -38 ± 1